[R]CC(=O)SC with vinyl alcohol (addition): computed barriers against R (electronic energies, gas phase; relative to separate molecules; closed-shell steps only; lowest routes found; machine-learned potential, ±0.7 kcal/mol)

R = amino: C=CO.CSC(=O)CN → CSC(CN)OCC=O

R,barrier / kcal/mol,reaction energy / kcal/mol
fluoro,59.2,2.6
hydroxymethyl,63.0,2.9
dimethylamino,60.4,3.2
amino,59.9,0.9
dimethylphosphino,61.3,2.7
cyclopropyl,62.2,2.0